Isomers, calculated energies in kJ/mol (gas phase, no zero-point energy; best shapes found)

CC1(OC=O)CCCO1 < O=CCC(=O)CCCO < C=C(CCCO)OC=O
0, 69 ± 2, 82 ± 2

C[C@H]1N=N[C@H](C[SiH3])O1 < C=C/N=N\C(C)O[SiH3] < CC1=[NH+][N-]C(C[SiH3])O1 < CC(O)/N=N\C=C\[SiH3] < C=C/N=N\C(O)C[SiH3]
0, 18 ± 2, 96 ± 2, 106 ± 2, 117 ± 2

CC=C=C(NC)C(C)=N < CC#C/C(NC)=C(/C)N < C=C=C=C(NC)C(C)N < C=C([NH3+])[C-](C#CC)NC
0, 16 ± 3, 62 ± 3, 240 ± 3

C=C1C=CC(=O)CO1 < CC(=O)C1=CC(=O)C1 < CC1=C=CC(=O)CO1 < CC1=C=CC(O)=CO1 < CC1=C=C=C(O)CO1
0, 25 ± 1, 182 ± 1, 200 ± 1, 333 ± 1

C=C(Br)C(=O)C(=O)OC(F)=S < O=C(F)/[S+]=C1/OCC(Br)=C1[O-] < O=C(OC(F)=S)C1=C(Br)CO1 < O=C=C1OCC1(Br)SC(=O)F
0, 52 ± 3, 94 ± 3, 95 ± 3

CC1CC/C(=C/S)P1N < C[C@H]1CC[C@@H](C=S)P1N < CC(CCC=C=S)PN < CC(CCCC=S)P=N < CC(CC/C=C/S)P=N
0, 4 ± 3, 111 ± 3, 112 ± 3, 116 ± 3